Isomers, calculated energies in kJ/mol (gas phase, no zero-point energy; best shapes found; from a machine-learned potential, ±3 kJ/mol)

c1ccc([C-]2CCOC2)cc1  0
C=C(CC[O-])c1ccccc1  0
[CH2-]/C(=C\CO)c1ccccc1  9
[CH2-]/C(=C/CO)c1ccccc1  20
[CH-]=C(CCO)c1ccccc1  58
C=C(C[CH-]O)c1ccccc1  139

---

C[C@@]([O-])(F)[C@H](N)F  0
CC(N)([O-])C(F)F  73
CC(N)(O)[C-](F)F  174
[CH2-]C(N)(O)C(F)F  200

---

C[C@]12N[C@H](F)C[C@H]1[C@@H]2N  0
CC1(C=N)CCCN1F  134
C[C@@]12[C@@H](N)[C@@H]1CCN2F  189

---

C=C(CC[O-])c1ccc(OC)cc1  0
COc1ccc([C-]2CCOC2)cc1  30
[CH-]=C(CCO)c1ccc(OC)cc1  67
C=C(C[CH-]O)c1ccc(OC)cc1  162

---

C=C([CH-]C#N)CC(O)C#CC  0
C=C(CC#N)CC([O-])C#CC  32
C=C(CC#N)CC(O)C#C[CH2-]  70
C=C([CH-]C(O)C#CC)CC#N  80
C=C(CC#N)CC(O)=C=[C-]C  108
CC#CC1C[C-](CC#N)CO1  132
[CH-]=C(CC#N)CC(O)C#CC  137

---

N[C@@H]1C[C@@H](C[SiH3])CC1=O  0
CC(=O)C(N)C/C=C/[SiH3]  60
C=C1O[C@@H](C[SiH3])C[C@@H]1N  64
C=C(O)C(N)C/C=C/[SiH3]  109
C=CC([SiH3])C/C(O)=C\N  125